Calculated barriers (electronic energies, gas phase; relative to separate molecules; closed-shell steps only; machine-learned potential)

reactant: C=CCCCF.CP1C=NC1Cl
product: CP1C(Cl)=NC1CCCCCF
barrier: 29.6 ± 0.8 kcal/mol

reactant: C=CCCCF.CP1C=NC1Cl
product: C=CCC(CF)P(C)/C=N\CCl
barrier: 78.9 ± 0.9 kcal/mol

reactant: C[C@@H](O)OCC[C@@](C)(F)Br
product: CC(F)(Br)CCO.CC=O
barrier: 47.1 ± 0.7 kcal/mol

reactant: C[C@@H](O)OCC[C@@](C)(F)Br
product: Br.C=C(F)CCOC(C)O
barrier: 49.5 ± 0.7 kcal/mol

reactant: C[C@@H](O)OCC[C@@](C)(F)Br
product: C/C(Br)=C\COC(C)O.F
barrier: 66.3 ± 0.7 kcal/mol

reactant: C[C@@H](O)OCC[C@@](C)(F)Br
product: C=COCCC(C)(F)Br.O
barrier: 67.5 ± 0.7 kcal/mol

reactant: C[C@@H](O)OCC[C@@](C)(F)Br
product: C=C(Br)CCOC(C)O.F
barrier: 68.8 ± 0.7 kcal/mol

reactant: C[C@@H](O)OCC[C@@](C)(F)Br
product: C.CC(F)(Br)CCOC=O
barrier: 92.3 ± 0.7 kcal/mol

reactant: C=C/C=C(/CO)CCl
product: C/C=C\C(=C\Cl)CO
barrier: 38.3 ± 0.6 kcal/mol

reactant: C=C/C=C(/CO)CCl
product: C=C(/C=C\CCl)CO
barrier: 43.2 ± 0.6 kcal/mol

reactant: C=C/C=C(/CO)CCl
product: OCC1(CCl)C=CC1
barrier: 47.1 ± 0.6 kcal/mol

reactant: C=C/C=C(/CO)CCl
product: C=C=CC(=C)CO.Cl
barrier: 57.6 ± 0.6 kcal/mol

reactant: C=C/C=C(/CO)CCl
product: C=CCC1(CCl)CO1
barrier: 73.6 ± 0.6 kcal/mol

reactant: C=C/C=C(/CO)CCl
product: C/C=C\C1(CCl)CO1
barrier: 75.8 ± 0.6 kcal/mol

reactant: CCC(O)(/C=C/O)CN
product: C=C.NC/C(O)=C/CO
barrier: 66.5 ± 0.6 kcal/mol

reactant: CCC(O)(/C=C/O)CN
product: C=CO.CCC(=O)CN
barrier: 75.5 ± 0.6 kcal/mol

reactant: CCC(O)(/C=C/O)CN
product: C[C@@H]1[C@@H](CO)[C@]1(O)CN
barrier: 84.2 ± 2.1 kcal/mol

reactant: CCC(O)(/C=C/O)CN
product: CCC(=O)/C=C/O.CN
barrier: 93.8 ± 0.6 kcal/mol

reactant: FC1(Br)CCC1=S
product: FC1=C(SBr)CC1
barrier: 45.4 ± 2.1 kcal/mol

reactant: FC1(Br)CCC1=S
product: FC1(C(=S)Br)CC1
barrier: 51.2 ± 0.5 kcal/mol

reactant: FC1(Br)CCC1=S
product: FC1(Br)CC=C1S
barrier: 57.6 ± 0.5 kcal/mol

reactant: FC1(Br)CCC1=S
product: C=C(F)Br.C=C=S
barrier: 59.5 ± 2.1 kcal/mol

reactant: FC1(Br)CCC1=S
product: F.S=C1CC=C1Br
barrier: 69.5 ± 0.5 kcal/mol

reactant: FC1(Br)CCC1=S
product: F[C@@H]1C(=S)C[C@@H]1Br
barrier: 77.2 ± 0.6 kcal/mol

reactant: CN[C@@H](C)O[C@]1(C)CO1
product: C/C=N/C.CC1(O)CO1
barrier: 44.7 ± 0.6 kcal/mol

reactant: CN[C@@H](C)O[C@]1(C)CO1
product: C=COC1(C)CO1.CN
barrier: 77.3 ± 0.6 kcal/mol